Isomers, calculated energies in kcal/mol (gas phase, no zero-point energy; best shapes found; ±0.7 kcal/mol)

C/C(O)=C/C(=O)CNCN  0.0
C/C(O)=C/C1(O)CNCN1  4.7
CC(O)/C=C(/O)CNC=N  9.1
C=NCC(N)(O)/C=C(/C)O  14.4
C=NC(O)(/C=C(/C)O)CN  19.7

CS(=O)C1=CC2CCC1C2  0.0
C[S+](O)[C-]1C2CC3C(C2)C13  28.9
[CH2-][S+](O)C1=CC2CCC1C2  29.7
C[S+]1OCCC2CC=C[C-]21  30.0
C=S(=O)=C1C[C@@H]2CC[C@H]1C2  41.5
C[S+](O)[C-]1C2CCC3C1C23  49.5